Isomers by computed energy, kJ/mol (gas phase, no zero-point energy; best shapes found; machine-learned potential, ±3 kJ/mol)

isomer,energy
C/C(F)=N/C(C=O)=C\O,0
CC(F)N=C(C=O)C=O,53
C/C(F)=[NH+]/C(C=O)=C\[O-],58
C[C@]1(F)N=C(C=O)[C@@H]1O,85

isomer,energy
CCC(CC)P1C=CC1,0
C=C/C=P/C(CC)CC,5
C=C/C=P\C(CC)CC,6

isomer,energy
CSC1(N)C=C[SiH2]C=C1,0
C=C[SiH2]C=C=C(N)SC,133
CSC(N)=C=C[SiH]1CC1,166

isomer,energy
CC(C[SiH2]N)CC(=N)C#N,0
CC(CN)C[SiH2]C(=N)C#N,104
C[C@H]1C[SiH2][C@@](C#N)(NN)C1,125
CC(C[SiH3])C/C(C#N)=N/N,160
C[C@H]1C[SiH2][C@]2(C1)NNC2=N,183